Easiest reactions found, calculated (gas phase, no zero-point energy; relative to separate molecules; ±0.9 kcal/mol)

reactant: [BH3-]O[N+](=O)/C=C/CC#C
product: BO/[N+]([O-])=C\CCC#C
barrier: 18.4 kcal/mol
reaction energy: -38.0 kcal/mol

reactant: CCO.O=S(=O)(Cl)Cc1ccco1
product: CCOS(=O)(O)(Cl)Cc1ccco1
barrier: 46.4 kcal/mol
reaction energy: 30.6 kcal/mol

reactant: CCO.O=S(=O)(Cl)Cc1ccco1
product: CCOC1(CS(=O)(=O)Cl)C=CCO1
barrier: 59.4 kcal/mol
reaction energy: -1.5 kcal/mol

reactant: CCO.O=S(=O)(Cl)Cc1ccco1
product: CCOC1C=C(CS(=O)(=O)Cl)OC1
barrier: 60.0 kcal/mol
reaction energy: 1.2 kcal/mol